Calculated reactions (electronic energies, gas phase; relative to separate molecules; closed-shell steps only; machine-learned potential)

product, barrier (kcal/mol)

**N[C@@H](F)[C@@H](N)Cl.OCC12CC1=N2**
N=CC(N)F.OCC1=NC(Cl)C1	17.2 ± 0.8

**C/C(S)=N/C#N.C/C=N\Cl**
C[C@@H]1N=C=N[C@@](C)(S)N1Cl	24.7 ± 0.7
C[C@@H]1N=C=N[C@](C)(S)N1Cl	31.7 ± 0.7
C=CN(Cl)C(C)(S)NC#N	41.8 ± 0.7
C=CN(Cl)C(=N)/N=C(/C)S	43.1 ± 0.7
C/C=N\S/C(C)=N\C#N.Cl	52.2 ± 2.1
CCN(Cl)N(C#N)C(C)=S	54.1 ± 2.1

**CNOCF.O=C1PCC1Cl**
CN(OCF)C(=O)PCCCl	54.7 ± 0.8

**C=CN(CSCC)SN**
C/C=N\CSCC.N=S	42.8 ± 0.7
C=C[N-]CSCC.[NH2+]=S	49.5 ± 2.1
CCSCN1C(C)S1=N	52.1 ± 0.7
C[C@@H]1SCN(SN)[C@@H]1C	82.4 ± 0.6